Isomers, calculated energies in kJ/mol (gas phase, no zero-point energy; best shapes found; machine-learned potential)

CC(=S)[C@@H]1C[C@@](N)(F)C=CO1  0
C/C(S)=C1\CC(N)(F)C=CO1  5 ± 3
C/C([S-])=C1\CC(N)(F)CC=[O+]1  133 ± 9

C=C=CCCC#N  0
C#CCCCC#N  1 ± 2
C#CC(C#N)CC  19 ± 2
C#CC1CCC1=N  95 ± 2

CC(=S)C(F)C(=O)O  0
C=C(S)C(F)C(=O)O  7 ± 2
O[C@@H]1OCC(=S)[C@H]1F  72 ± 2
OC1(O)CC(=S)C1F  100 ± 2

C=C1C(C)=COCC1C  0
C=C(C)C(=C)C(C)C=O  34 ± 2
CC1=COC[C@@H]2C[C@]12C  48 ± 2
C=C(C)C(=C)/C(C)=C\O  54 ± 2

NSc1c(N)cccc1N  0
N=C1C=CC=C(N)C1SN  95 ± 3
NSC1C(N)=C=CC=C1N  303 ± 3

C=C=C(C)C(F)=C=NSC=O  0
C#C/C(C)=C(F)\C=N\OC=S  54 ± 3
C=C=C(C)C(F)=C=NOC=S  147 ± 3

B/C=C(/CO)NC  0
C[NH+]1[BH2-]C=C1CO  4 ± 2
BC(C)C(=N)CO  8 ± 2
C/[NH+]=C1/CC1[BH2-]O  67 ± 2
BCC1(NC)CO1  89 ± 2

CO/C(N)=C(/C=C(C)C)N=O  0
COC(=N)/C(=C\C(C)C)N=O  5 ± 3
COC1(N)C(N=O)=CC1(C)C  99 ± 9

CS/C(N)=C1\SCCC1=O  0
CSC(=N)C1=C(O)CCS1  35 ± 3
CS/C(N)=C1\SCC=C1O  52 ± 3
C/C=C(/O)C(=S)C(=N)SC  120 ± 3

C=CC(=C=O)SN  0
NSC1=CCC1=O  7 ± 2
OC12CC=C1SN2  201 ± 2
NSC1=CC=C1O  210 ± 2